[1,5] hydrogen shift, calculated barrier and reaction energy (electronic energies, gas phase; closed-shell steps only; machine-learned potential, ±0.6 kcal/mol)

barrier, reaction energy in kcal/mol
CCC(C(=S)/C=C\O)=C1CC1>>CCC(=C1CC1)/C(S)=C/C=O  7.5  4.8
N=C([O-])CC1CC1>>NC(=O)CC1[CH-]C1  30.8  30.5
C=C/C(OC(Cl)=C=O)=C(\C)O>>C=C(O)/C(=C\C)OC(Cl)=C=O  44.5  4.6
CNNCN=C=S>>C/N=[NH+]/C/N=C/[S-]  50.8  49.1
C/C=C(\Br)[SiH2]N>>C=C[C-](Br)[SiH2][NH3+]  63.2  49.2
C=C=C(N)/C(C)=C(/C)O>>C#C/C(N)=C(\C)C(C)O  75.9  6.7
CC(C)C(=C=C=O)CCl>>CC(C)/C(C#CO)=C\Cl  76.7  15.9
CC1=NCC(N)=C1C>>CC1=C(C)C(=N)CN1  96.5  3.0